Calculated reactions, lowest barriers found (gas phase, no zero-point energy; reactants and products apart; closed-shell steps only)

Start: S[C@H]1C[C@H](Cl)N1

| product | reaction energy (kJ/mol) | barrier (kJ/mol) |
|---|---|---|
| Cl.SC1CC=N1 | 82 ± 2 | 126 ± 2 |
| NC(Cl)CC=S | -36 ± 2 | 143 ± 2 |
| Cl.SC1C=CN1 | 115 ± 2 | 157 ± 2 |

---

Start: C[C@H]1[C@H](F)[C@@H](C)O[C@@H]1O

| product | reaction energy (kJ/mol) | barrier (kJ/mol) |
|---|---|---|
| C[C@@H](O)[C@@H](F)[C@H](C)C=O | 31 ± 3 | 189 ± 3 |
| CC1=C[C@@H](C)O[C@@H]1O.F | 47 ± 3 | 264 ± 3 |
| CC1=CO[C@H](C)[C@H]1F.O | 62 ± 3 | 281 ± 3 |
| CC1=C[C@H](C)[C@@H](O)O1.F | 35 ± 3 | 283 ± 3 |
| C=C[C@@H](F)[C@H](C)C(O)O | 58 ± 3 | 301 ± 3 |
| CC[C@H](F)[C@@H](C)OC=O | -20 ± 3 | 349 ± 3 |

---

Start: CCC(C)(CNC=O)NO

| product | reaction energy (kJ/mol) | barrier (kJ/mol) |
|---|---|---|
| CCNC(C)(O)CNC=O | -136 ± 3 | 345 ± 3 |
| CCC(C)(C)NO.N=C=O | 32 ± 3 | 429 ± 4 |

---

Start: CCNOC(C)CO

| product | reaction energy (kJ/mol) | barrier (kJ/mol) |
|---|---|---|
| CC(O)CO.CC=N | -89 ± 2 | 252 ± 2 |
| C=C(C)ONCC.O | 39 ± 2 | 331 ± 2 |

---

Start: C#CSC(S)Cl.C1N=N[C@H]2O[C@@H]12

| product | reaction energy (kJ/mol) | barrier (kJ/mol) |
|---|---|---|
| C=C(S[C@@H](S)Cl)N1N=C[C@@H]2O[C@@H]21 | -191 ± 4 | 142 ± 4 |
| S[C@@H](Cl)S/C=C/N1N=C[C@@H]2O[C@@H]21 | -194 ± 4 | 150 ± 4 |
| S[C@@H](Cl)SC1=C[C@@H]2CN1N=CO2 | -240 ± 4 | 221 ± 9 |

---

Start: CC(=O)C([SiH3])Cl

| product | reaction energy (kJ/mol) | barrier (kJ/mol) |
|---|---|---|
| C/C(=C\Cl)O[SiH3] | -41 ± 2 | 116 ± 2 |
| C/C(O)=C(/[SiH3])Cl | 30 ± 2 | 244 ± 2 |
| C[C@]1(Cl)O[C@H]1[SiH3] | 103 ± 2 | 273 ± 2 |

---

Start: CN[C@H](O)[C@H](N)[C@](C)(O)S

| product | reaction energy (kJ/mol) | barrier (kJ/mol) |
|---|---|---|
| CN[C@H](O)[C@H](N)C(C)=S.O | 50 ± 3 | 172 ± 3 |
| C/N=C/[C@H](N)[C@](C)(O)S.O | 50 ± 3 | 198 ± 3 |
| C/N=C\[C@H](N)[C@](C)(O)S.O | 64 ± 3 | 269 ± 3 |
| C.CN[C@H](O)[C@H](N)C(O)=S | 29 ± 3 | 364 ± 9 |

---

Start: CC(C)C(N)C(C)(C)N

| product | reaction energy (kJ/mol) | barrier (kJ/mol) |
|---|---|---|
| C=C(C)C(N)C(C)C.N | 68 ± 3 | 291 ± 3 |
| CC(C)C=N.CC(C)N | 72 ± 3 | 412 ± 3 |

---

Start: CC1=COC(C)(C)C1

| product | reaction energy (kJ/mol) | barrier (kJ/mol) |
|---|---|---|
| CC1(C)CC1(C)C=O | 45 ± 1 | 236 ± 8 |
| C=C(C)C/C(C)=C\O | 56 ± 1 | 253 ± 1 |
| C/C(C=O)=C/C(C)C | 18 ± 1 | 273 ± 1 |
| C=C(C)CC(C)C=O | 31 ± 1 | 290 ± 1 |
| CC(C)=CC(C)C=O | 26 ± 1 | 297 ± 1 |

---

Start: C=C/C(S)=C/C.C=NC(=S)OC

| product | reaction energy (kJ/mol) | barrier (kJ/mol) |
|---|---|---|
| C=CC(=S)C(C)CNC(=S)OC | -149 ± 4 | 55 ± 4 |
| C/C=C(S)/C=C/C/N=C(\S)OC | -86 ± 4 | 104 ± 4 |
| C=C(C/N=C(\S)OC)/C(S)=C/C | -76 ± 4 | 138 ± 4 |

---

Start: CC1(O)CC=N1.CNC=C=NN

| product | reaction energy (kJ/mol) | barrier (kJ/mol) |
|---|---|---|
| C/N=C\C(=N\N)[C@H]1C[C@](C)(O)N1 | -177 ± 4 | 117 ± 4 |
| CN(C=C=NN)[C@H]1C[C@@](C)(O)N1 | -101 ± 4 | 148 ± 4 |

---

Start: CCC#CCC.FC12C=C1C2

| product | reaction energy (kJ/mol) | barrier (kJ/mol) |
|---|---|---|
| CC/C=C(\CC)[C@H]1C2=C[C@]21F | -126 ± 3 | 107 ± 3 |